Loss of water: 22 computed examples (electronic energies, gas phase; products apart; closed-shell steps only; from a machine-learned potential)

barrier, reaction energy in kcal/mol
- CC/C(O)=C(\F)CC → CC=C=C(F)CC.O: 86.3 ± 0.6, +27.4 ± 0.6
- C=C(CN)CCO → C=CC(=C)CN.O: 70.3 ± 0.5, +9.9 ± 0.5
- C/C=C1/OCCC1O → C/C=C1\C=CCO1.O: 68.4 ± 0.3, +9.2 ± 0.3
- C#COC(Br)C(C)(O)O → C#COC(Br)C(=C)O.O: 76.2 ± 0.6, +21.5 ± 0.6
- C/C=C1/OCCC1O → C=CC1=CCCO1.O: 73.0 ± 0.3, +11.0 ± 0.3
- CCC(N)(O)C(=C=O)OC → CCC(=N)C(=C=O)OC.O: 53.0 ± 0.7, +8.9 ± 0.7
- O=CCC(O)(S)CO → O.O=CCC(=S)CO: 37.2 ± 0.6, +14.9 ± 0.6
- CCN(O)CC(C)(O)F → CC/N=C/C(C)(O)F.O: 59.6 ± 0.6, -22.8 ± 0.6
- C#COC(Br)C(C)(O)O → C#CO/C(Br)=C(/C)O.O: 70.1 ± 0.6, +22.2 ± 0.7
- C/C=C(/F)C(O)(O)CONC → C/C=C(/F)C(=O)CONC.O: 44.9 ± 0.8, +7.3 ± 0.8
- CC(C)c1ccc(CC(=O)O)cc1 → CC(C)c1ccc(C=C=O)cc1.O: 75.4 ± 0.5, +34.2 ± 0.5
- CN1CC(O)CN1 → CN1C=CCN1.O: 79.1 ± 0.5, +11.7 ± 0.5
- C=NC1(O)CC1 → C=NC1=CC1.O: 80.8 ± 0.4, +40.9 ± 0.4
- CC/C(N)=C(/O)CO → C=C(O)/C(N)=C/C.O: 58.7 ± 0.6, +8.8 ± 0.6
- CCC(N)(O)C(=O)NC → CCC(=N)C(=O)NC.O: 61.1 ± 0.6, +14.5 ± 0.6
- CC(O)/C(Cl)=N\F → C=C/C(Cl)=N\F.O: 73.0 ± 0.5, +11.8 ± 0.5
- CC(O)C(=S)OCN → C=CC(=S)OCN.O: 81.7 ± 0.6, +13.9 ± 0.6
- CCN(O)CC(C)(O)F → CCN(O)/C=C(/C)F.O: 84.7 ± 0.6, +27.2 ± 0.6
- C=CC(O)(CCl)C(C)C → C=C=C(CCl)C(C)C.O: 80.7 ± 0.6, +23.8 ± 0.6
- CC(N)(O)N(N)S → CC(=N)N(N)S.O: 48.3 ± 0.5, +11.2 ± 0.5
- CC1(CC(O)F)CC1 → CC1(/C=C/F)CC1.O: 79.6 ± 0.6, +22.5 ± 0.6
- CC(C)(O)N(O)C(C)(O)F → C=C(C)N(O)C(C)(O)F.O: 78.5 ± 0.7, +17.3 ± 0.7